Calculated reactions, lowest barriers found (gas phase, electronic energies; products in contact)

product, reaction energy, barrier (eV)

From C=C([O-])CC(C)(C)C
[CH2-]C(C)(C)CC(C)=O	1.75 ± 0.02	1.95 ± 0.01  ([1,5] hydrogen shift)
C=C(O)[CH-]C(C)(C)C	1.36 ± 0.02	2.13 ± 0.02  ([1,3] hydrogen shift)
[CH-]=C(O)CC(C)(C)C	1.79 ± 0.01	2.65 ± 0.02  ([1,3] hydrogen shift)
C=C([CH2-])OC(C)(C)C	1.83 ± 0.01	3.70 ± 0.09  ([1,3] shift of a group)
C=C(C[C-](C)C)OC	2.80 ± 0.09	4.04 ± 0.02  ([1,4] shift of a group)

* * *

From [O-]/C(=C\CO)CC1CC1
[CH2-]C1CO/C(=C\CO)C1	1.67 ± 0.02	2.20 ± 0.02  ([1,5] shift of a group)
OC/C=C(\O)[CH-]C1CC1	1.24 ± 0.02	2.23 ± 0.02  ([1,3] hydrogen shift)
OC/C=C1/C[CH-]CCO1	1.78 ± 0.02	2.86 ± 0.02  ([1,4] shift of a group)
C=C(C)C/C([O-])=C/CO	-0.46 ± 0.02	3.20 ± 0.02
[CH2-]CC1C/C(=C/CO)O1	2.48 ± 0.02	3.55 ± 0.09
C=C([O-])CC1CC1.C=O	0.80 ± 0.02	3.61 ± 0.02  (loss of formaldehyde)
OC/[C-]=C(\O)CC1CC1	2.02 ± 0.02	4.30 ± 0.02